Computed reactions and their energies (gas phase, no zero-point energy; relative to separate molecules; from a machine-learned potential, ±0.8 kcal/mol)

reaction, reaction energy (kcal/mol)
C=CO.C[Si](C)(C)C1=CCC1>>C[Si](C)(C)[C@H]1CC[C@@H]1CC=O,-33.4
C=CO.C[Si](C)(C)C1=CCC1>>C[Si](C)(C)C1(CC=O)CCC1,-31.4